Easiest reactions found, calculated (gas phase, electronic energies; products apart)

Reactions of C[C@@H](O)[C@@H](Br)C#C[C@](C)(N)F

| product | barrier (kcal/mol) | reaction energy (kcal/mol) |
|---|---|---|
| CC(=N)C#C[C@H](Br)[C@@H](C)O.F | 42.7 ± 0.8 | 11.4 ± 0.8 |
| C=C(N)C#C[C@H](Br)[C@@H](C)O.F | 47.0 ± 0.8 | 15.0 ± 0.8 |
| CC(N)=C=C=C(Br)C(C)O.F | 51.0 ± 0.8 | 20.4 ± 0.8 |
| C[C@@H](O)C=C=C(Br)[C@](C)(N)F | 53.2 ± 2.1 | 0.0 ± 0.8 |
| Br.C/C(O)=C/C#CC(C)(N)F | 54.1 ± 2.1 | 7.4 ± 0.8 |
| C[C@H]1O/C(=C/[C@](C)(N)F)[C@@H]1Br | 76.9 ± 0.8 | -10.6 ± 0.8 |